[3,3] sigmatropic shift, calculated (gas phase, electronic energies; closed-shell steps only; machine-learned potential)

barrier, reaction energy in kcal/mol
- O=C=C1NC(N=S)O1 → O=c1[nH]cnsc1=O: 3 ± 2, -105 ± 2
- C=N[C@@]1(C)C[C@@]1(CC)C(C)=O → CCC1=C(C)OCN=C(C)C1: 20 ± 1, -9 ± 1
- CC#COC1(C)OCC1=O → CC(=C=O)OC1=C(C)OC1: 32 ± 1, +4 ± 1
- C=C1BC1C(=O)Br → B=C1C=C(Br)OC1: 33 ± 1, +13 ± 1
- C=C1N[Si]1(C)/N=C/C → CC1CC(=N)[Si](C)=N1: 38 ± 1, +8 ± 1
- C=C1COC(C(C)=O)O1 → CC1=COCC(=O)CO1: 47 ± 1, +6 ± 1
- C=NCC(=S)C=C(C)C → C=NCC(C)(C)C=C=S: 51 ± 1, +5 ± 1
- C/C=N\C(=S)C(Cl)=C=O → CC(N=C=S)OC#CCl: 53 ± 1, +31 ± 1
- C=CN(C)C(=C=O)C=N → C/N=C\COC#CC=N: 60 ± 1, +36 ± 1
- O=C=C1OCC1=C=C=S → S=C1C#CCOC#CO1: 61 ± 1, +45 ± 1
- C=CN(C)C(=C=O)C=N → C/N=C\CNC=C=C=O: 63 ± 1, +4 ± 1
- C=C/C(=C\O)N=C=O → N#COCC=C=CO: 65 ± 1, +45 ± 1